Easiest reactions found, calculated (electronic energies, gas phase; reactants and products apart)

**C[C@@H]1NN[C@@](F)(Cl)O1**
  CC1NN=C(F)O1.Cl   ΔE 65 ± 2 kJ/mol   barrier 105 ± 2 kJ/mol
  C/C=N/NC(=O)Cl.F   ΔE -9 ± 2 kJ/mol   barrier 160 ± 2 kJ/mol
  C=CNNC(O)(F)Cl   ΔE 61 ± 2 kJ/mol   barrier 205 ± 2 kJ/mol

---

**O=C1SC(Br)=C2CN12**
  C=C(N=C=O)C(=S)Br   ΔE -167 ± 2 kJ/mol   barrier 80 ± 9 kJ/mol
  O=C=NCC(Br)=C=S   ΔE -112 ± 3 kJ/mol   barrier 131 ± 3 kJ/mol
  O=C=NCC1=C(Br)S1   ΔE 5 ± 2 kJ/mol   barrier 183 ± 9 kJ/mol

---

**C=NNCCF.N=c1ccsn1F**
  NC1(C/N=N/CCF)C=CSN1F   ΔE -98 ± 4 kJ/mol   barrier 92 ± 4 kJ/mol
  C=NN(CCF)C1CC(=N)N(F)S1   ΔE -67 ± 4 kJ/mol   barrier 174 ± 4 kJ/mol

---

**CC1CCC(N)=CO1**
  C=C(N)C=O.C=CC   ΔE 97 ± 2 kJ/mol   barrier 219 ± 2 kJ/mol
  CC1CCC(=N)CO1   ΔE -5 ± 2 kJ/mol   barrier 283 ± 2 kJ/mol
  C=CCC/C(N)=C\O   ΔE 72 ± 2 kJ/mol   barrier 290 ± 2 kJ/mol
  C/C=C/CC(N)C=O   ΔE 38 ± 2 kJ/mol   barrier 293 ± 2 kJ/mol
  C/C=C\CC(N)C=O   ΔE 39 ± 2 kJ/mol   barrier 297 ± 2 kJ/mol
  C=C(N)CCC(C)=O   ΔE -21 ± 2 kJ/mol   barrier 344 ± 9 kJ/mol
  CCC(C)OC=C=N   ΔE 139 ± 2 kJ/mol   barrier 484 ± 2 kJ/mol

---

**C=C1CN2CCC(C2)O1**
  CC(=O)CN1CC=CC1   ΔE -10 ± 3 kJ/mol   barrier 207 ± 3 kJ/mol
  CC(=O)CN1C=CCC1   ΔE -28 ± 3 kJ/mol   barrier 258 ± 3 kJ/mol
  C=C(C)OC1CC=NC1   ΔE -5 ± 3 kJ/mol   barrier 258 ± 3 kJ/mol
  C=C=CN1CCC(O)C1   ΔE 88 ± 3 kJ/mol   barrier 383 ± 3 kJ/mol

---

**CNC(O)CN.CO[C]C(=N)N**
  CN[C@@H](O)CN[C@H](OC)C(=N)N   ΔE -297 ± 4 kJ/mol   barrier 70 ± 4 kJ/mol